Loss of ketene: 10 computed examples (electronic energies, gas phase; products apart; closed-shell steps only; ±0.7 kcal/mol)

(barrier, reaction energy; kcal/mol)
C=C(O)S[C@@](C)(N)[C@H](C)O → C=C=O.C[C@H](O)[C@](C)([NH3+])[S-]: 26.4, 30.5
C=C(F)C(CC)C(C)=O → C=C=O.CC/C=C(/C)F: 65.8, 25.3
CCC(F)=C=NC(C)=O → C=C=O.CCC(F)C#N: 46.4, -0.8
C/N=C\SC=C=O → C=C=O.C=NC=S: 55.4, 20.3
C=C(O)C(C)(C#N)N(C)C → C=C=O.CC(C#N)N(C)C: 84.6, 17.7
CC(CC=O)C1=C(CO)SC1 → C/C=C1\CSC1CO.C=C=O: 70.2, 24.1
C=C(O)/N=C(/Cl)CC(C)N → C=C=O.CC(N)CC(=N)Cl: 43.5, 11.3
C[C@@H](Cl)C[Si@](C)(F)CC=O → C=C=O.C[C@@H](Cl)C[Si@H](C)F: 63.8, 33.3
CCC(F)=C=NC(C)=O → C=C=O.CCC(F)=C=N: 72.0, 29.7
C/C(CC=O)=C(\C)CC(C)F → C/C=C(\C)CC(C)F.C=C=O: 88.6, 21.5